[1,2] hydrogen shift, calculated reaction energy and barrier (gas phase, electronic energies; closed-shell steps only)

(reaction energy, barrier; kcal/mol)
- PN1N=CN1 → P[N+]1=NC[N-]1: 13.8 ± 0.3, 43.7 ± 0.4
- C1=CC2SC=CC2=CC1 → [C]1CC2=CCC=CC2S1: 44.4 ± 0.6, 66.7 ± 0.6
- COC1CN1CCF → COC1[CH-][NH+]1CCF: 49.6 ± 0.6, 67.7 ± 0.6
- CC#CN(N)CCC → C=C[C]N(N)CCC: 12.2 ± 0.6, 71.7 ± 0.6
- O=C=C1CC2CN=C1O2 → O=C=C1CC2[CH-][NH+]=C1O2: 6.6 ± 0.6, 54.9 ± 2.1
- FC1=C2[C]NCC12 → FC1=C2C=NCC12: -30.7 ± 0.5, 41.7 ± 0.5
- C=CN1C=NCC1 → C=CN1[C]NCC1: 21.0 ± 0.5, 71.7 ± 0.5
- CCC(C)(C)C(C)/C=N\C → CCC(C)(C)C(C)[C]NC: 31.9 ± 0.7, 81.4 ± 0.7
- N/C=C1\SCC1=O → N[C]C1SCC1=O: 36.9 ± 0.5, 64.5 ± 0.5
- C=CP(C)/C([BH2-]Br)=[O+]/C → C=CP(C)C(BBr)OC: -14.1 ± 0.6, 8.7 ± 0.6
- C[C@H](C=O)[Si@H](C)N=O → CC(C=O)/[Si](C)=[NH+]/[O-]: 4.9 ± 2.1, 43.5 ± 2.1
- NC#CC#CSN1CC1 → N=CC#C[C]SN1CC1: 16.4 ± 0.6, 75.8 ± 0.6